Computed reactions, easiest found (electronic energies, gas phase; products apart; closed-shell steps only; from a machine-learned potential)

FCO[SiH3]
* C=O.F[SiH3], barrier 1.49 ± 0.01 eV, ΔE = 0.14 ± 0.01 eV
* C=[O+][SiH2-].F, barrier 3.11 ± 0.02 eV, ΔE = 3.42 ± 0.01 eV
* O=CF.[SiH4], barrier 3.17 ± 0.01 eV, ΔE = 1.40 ± 0.01 eV
* FC1O[SiH2]1.[H][H], barrier 3.93 ± 0.02 eV, ΔE = 2.25 ± 0.01 eV
* CF.O=[SiH2], barrier 4.08 ± 0.01 eV, ΔE = 1.39 ± 0.01 eV


CO[SiH2]c1ccco1
* CO[SiH]1C=CC=CO1, barrier 3.28 ± 0.02 eV, ΔE = -1.43 ± 0.02 eV
* C[O+]=[SiH-].c1ccoc1, barrier 3.36 ± 0.02 eV, ΔE = 2.03 ± 0.02 eV
* CO[SiH2]C=C=CC=O, barrier 3.64 ± 0.02 eV, ΔE = 1.10 ± 0.03 eV
* C.O=[SiH]c1ccco1, barrier 3.81 ± 0.02 eV, ΔE = 0.67 ± 0.02 eV
* CO[SiH]=C=CCC=O, barrier 4.28 ± 0.09 eV, ΔE = 2.21 ± 0.02 eV


CC(C)CO[SiH2]c1cccs1
* CC(C)CO[SiH2]C1[C]SC=C1, barrier 2.40 ± 0.03 eV, ΔE = 2.39 ± 0.03 eV
* C=C(C)C.O[SiH2]c1cccs1, barrier 3.02 ± 0.03 eV, ΔE = 0.53 ± 0.03 eV
* CCC(C)O[SiH2]c1cccs1, barrier 3.93 ± 0.03 eV, ΔE = -0.06 ± 0.03 eV
* CC1(C)CO[SiH2][C@H]2C=C[C@H]1S2, barrier 3.97 ± 0.03 eV, ΔE = 2.83 ± 0.03 eV
* CC(C)[C@H]1O[SiH2][C@H]2SC=C[C@@H]21, barrier 4.99 ± 0.04 eV, ΔE = 0.66 ± 0.03 eV
* CC(C)[C@H]1O[SiH2]C2=CC[C@@H]1S2, barrier 5.65 ± 0.04 eV, ΔE = 1.35 ± 0.03 eV


C=CCCO[SiH2]CCl
* C=CCCO[SiH](C)Cl, barrier 2.42 ± 0.02 eV, ΔE = -2.05 ± 0.02 eV
* C[C@H]1CCO[Si@@H]1CCl, barrier 2.44 ± 0.03 eV, ΔE = -1.07 ± 0.02 eV
* C=CC=C.O[SiH2]CCl, barrier 2.82 ± 0.02 eV, ΔE = 0.36 ± 0.02 eV
* ClCCC1CCO[SiH2]1, barrier 2.88 ± 0.02 eV, ΔE = -0.72 ± 0.02 eV
* C=C1CCO[SiH]1CCl.[H][H], barrier 3.10 ± 0.02 eV, ΔE = 0.51 ± 0.02 eV
* C=CCCO[SiH]=C.Cl, barrier 3.51 ± 0.09 eV, ΔE = 1.52 ± 0.02 eV
* ClC[SiH]1CCCCO1, barrier 3.65 ± 0.02 eV, ΔE = -1.27 ± 0.02 eV
* ClC1CCCCO[SiH2]1, barrier 3.88 ± 0.03 eV, ΔE = -0.84 ± 0.02 eV